Calculated reaction path (gas phase, no zero-point energy; ±2 kJ/mol)

CN1C[C@@]2(N)C[C@@]12C → C/N=C(\C)C1(N)CC1

Start (Å)
C 1.29 -1.71 -0.84
N 1.09 -0.38 -0.29
C 0.61 0.68 -1.22
C -0.57 0.95 -0.30
N -1.11 2.19 0.11
C -1.37 -0.32 -0.18
C -0.07 -0.18 0.58
C 0.05 -0.29 2.06
H 0.42 -2.09 -1.39
H 1.51 -2.40 -0.03
H 2.14 -1.70 -1.51
H 1.33 1.50 -1.30
H 0.36 0.32 -2.23
H -0.38 2.87 0.29
H -1.74 2.58 -0.58
H -2.26 -0.22 0.44
H -1.46 -0.99 -1.02
H -0.83 0.13 2.54
H 0.14 -1.34 2.37
H 0.93 0.25 2.41

Saddle point (Å), 268 kJ/mol above the start
C 2.12 -1.38 -0.40
N 0.93 -0.56 -0.47
C -0.12 0.52 -1.59
C -0.84 0.70 -0.27
N -0.73 1.99 0.39
C -2.23 0.36 -0.56
C 0.12 -0.26 0.47
C 0.08 -0.71 1.88
H 2.02 -2.21 -1.10
H 2.28 -1.77 0.60
H 2.98 -0.79 -0.70
H 0.41 1.36 -2.03
H -0.54 -0.20 -2.28
H 0.20 2.37 0.30
H -1.37 2.63 -0.08
H -3.01 0.72 0.10
H -2.42 -0.55 -1.11
H -0.94 -0.62 2.24
H 0.42 -1.73 2.01
H 0.71 -0.05 2.49

Product (Å), -61 kJ/mol from the start
C 2.03 -1.85 -0.00
N 1.19 -0.78 -0.51
C -0.65 0.97 -1.78
C -0.55 0.83 -0.29
N -0.70 1.97 0.58
C -1.78 0.34 -1.00
C 0.35 -0.23 0.27
C 0.13 -0.57 1.73
H 1.67 -2.80 -0.39
H 2.09 -1.91 1.08
H 3.04 -1.71 -0.40
H -0.81 1.97 -2.15
H -0.03 0.33 -2.37
H 0.04 2.64 0.42
H -1.57 2.45 0.40
H -2.69 0.90 -0.86
H -1.92 -0.73 -1.09
H -0.69 0.01 2.13
H -0.08 -1.64 1.84
H 1.02 -0.35 2.32

Changing bonds at start, saddle and product (Å; atoms numbered as listed): N2-C3 1.49, 1.87, 2.84; C6-C7 1.51, 2.64, 2.55; C3-C6 2.45, 2.35, 1.51


O=C1[C@H]2NC[C@@H]1N=C2Cl → ClC1=CNCC=N1.[C-]#[O+] (retro-[4+1] cycloaddition)

Start (Å)
O 2.15 -0.08 -1.16
C 1.18 0.00 -0.48
C 0.40 -1.03 0.35
C -0.96 -0.92 -0.36
N -1.06 0.53 -0.70
C 0.19 1.14 -0.17
C 0.14 0.92 1.31
Cl -0.07 2.17 2.44
N 0.27 -0.31 1.63
H 0.81 -2.03 0.46
H -0.98 -1.54 -1.26
H -1.77 -1.21 0.30
H -1.06 0.65 -1.71
H 0.38 2.14 -0.54

Saddle point (Å), 127 kJ/mol above the start
O 2.60 0.02 -0.77
C 1.47 0.02 -0.57
C 0.25 -1.12 0.45
C -0.99 -0.95 -0.41
N -1.08 0.45 -0.84
C -0.23 1.29 -0.10
C 0.07 0.93 1.22
Cl 0.40 2.17 2.38
N 0.36 -0.32 1.53
H 0.68 -2.11 0.54
H -0.98 -1.61 -1.27
H -1.86 -1.19 0.20
H -0.92 0.57 -1.83
H -0.14 2.31 -0.44

Product (Å), +4 kJ/mol from the start
O 3.37 0.57 -0.64
C 2.41 0.56 -1.23
C -0.05 -1.33 0.60
C -1.23 -1.00 -0.27
N -1.03 0.30 -0.89
C -0.53 1.27 -0.03
C 0.04 0.88 1.13
Cl 0.48 2.03 2.34
N 0.49 -0.42 1.33
H 0.39 -2.32 0.61
H -1.40 -1.75 -1.03
H -2.13 -0.94 0.36
H -0.62 0.29 -1.82
H -0.58 2.30 -0.34

Bond lengths, start to saddle to product (Å; atoms in order): C2-C3 1.54, 1.96, 3.60; C2-C6 1.54, 2.18, 3.25


C#CC1=C(O)CC1 → C#CC(=C)C(=C)O (ring opening)

Start (Å)
C 1.40 0.02 -2.63
C 0.84 -0.04 -1.56
C 0.20 -0.12 -0.30
C -0.45 0.78 0.46
O -0.77 2.08 0.36
C -0.77 -0.16 1.58
C -0.02 -1.23 0.71
H 1.88 0.07 -3.57
H -0.41 2.42 -0.47
H -0.30 0.07 2.53
H -1.83 -0.36 1.73
H 0.88 -1.62 1.18
H -0.65 -2.05 0.37

Saddle point (Å), 157 kJ/mol above the start
C 1.82 0.32 -2.26
C 1.09 0.07 -1.33
C 0.21 -0.21 -0.26
C -0.60 0.66 0.44
O -1.17 1.82 0.03
C -0.85 0.09 1.71
C 0.01 -1.45 0.43
H 2.47 0.55 -3.07
H -1.03 1.91 -0.91
H -0.00 -0.11 2.34
H -1.80 0.24 2.22
H 0.84 -2.14 0.61
H -0.97 -1.90 0.44

Product (Å), -8 kJ/mol from the start
C 1.66 0.61 -2.07
C 1.04 0.09 -1.17
C 0.22 -0.44 -0.12
C -0.69 0.52 0.54
O -1.13 1.56 -0.22
C -1.10 0.41 1.81
C 0.28 -1.74 0.20
H 2.24 1.05 -2.85
H -0.64 1.57 -1.05
H -0.73 -0.39 2.43
H -1.78 1.14 2.22
H 0.98 -2.40 -0.29
H -0.37 -2.15 0.96

Bond lengths, start to saddle to product (Å; atoms in order): C6-C7 1.57, 2.18, 3.02